Calculated reaction energies (gas phase, no zero-point energy; reactants and products apart; closed-shell steps only; from a machine-learned potential, ±3 kJ/mol)

Reactant: C[C@@H](Cl)COC[C@@H](S)CO
Product: C=CCOCC(S)CO.Cl
Reaction energy: 99 kJ/mol

Reactant: C[C@@H](Cl)COC[C@@H](S)CO
Product: C/C=C\OCC(S)CO.Cl
Reaction energy: 80 kJ/mol

Reactant: C[C@@H](Cl)COC[C@@H](S)CO
Product: C[C@@H](CCl)OC[C@@H](S)CO
Reaction energy: 3 kJ/mol

Reactant: C[C@@H](Cl)COC[C@@H](S)CO
Product: C/C=C/OCC(S)CO.Cl
Reaction energy: 76 kJ/mol

Reactant: C[C@@H](Cl)COC[C@@H](S)CO
Product: C=C(S)COCC(C)Cl.O
Reaction energy: 55 kJ/mol

Reactant: C[C@@H](Cl)COC[C@@H](S)CO
Product: CC(Cl)CSC(CO)CO
Reaction energy: -26 kJ/mol

Reactant: C[C@@H](Cl)COC[C@@H](S)CO
Product: C=C(C)Cl.OCC(S)CO
Reaction energy: 59 kJ/mol

Reactant: C[C@@H](Cl)COC[C@@H](S)CO
Product: CC(Cl)CO/C=C/CO.S
Reaction energy: 90 kJ/mol


Reactant: C=C(F)CC(Cl)SC
Product: C=C(F)/C=C/SC.Cl
Reaction energy: 58 kJ/mol

Reactant: C=C(F)CC(Cl)SC
Product: F[C@@H]1CCS[C@H](Cl)C1
Reaction energy: -66 kJ/mol

Reactant: C=C(F)CC(Cl)SC
Product: C#CCC(Cl)SC.F
Reaction energy: 118 kJ/mol

Reactant: C=C(F)CC(Cl)SC
Product: C=C=CC(Cl)SC.F
Reaction energy: 115 kJ/mol

Reactant: C=C(F)CC(Cl)SC
Product: C=C(F)CC=S.CCl
Reaction energy: 98 kJ/mol


Reactant: C[C@@H](N(C)C)[C@@]1(C)CCN1
Product: C=C(C)C(C)N(C)C.C=N
Reaction energy: 57 kJ/mol


Reactant: Cc1nc(F)sc1N.S=C1CC2=C1C2
Product: C[C@@]1([C@@]23CC(=S)[C@@H]2C3)N=C(F)SC1=N
Reaction energy: -375 kJ/mol